Computed reactant, transition state and product (gas phase, electronic energies; machine-learned potential, ±3 kJ/mol)

CCCC1=CN=C(Cl)C1 → CCCC1C=NC(Cl)=C1 ([1,5] hydrogen shift)

Reactant (Å):
C -1.989 0.318 -0.954
C -0.770 1.112 -1.398
C 0.551 0.354 -1.225
C 0.839 -0.030 0.192
C 1.374 0.727 1.168
N 1.496 0.047 2.416
C 1.044 -1.128 2.201
Cl 0.985 -2.339 3.411
C 0.569 -1.375 0.803
H -2.058 -0.626 -1.495
H -2.906 0.876 -1.140
H -1.949 0.097 0.111
H -0.713 2.043 -0.831
H -0.874 1.387 -2.450
H 0.528 -0.546 -1.845
H 1.365 0.974 -1.601
H 1.712 1.749 1.106
H -0.482 -1.669 0.781
H 1.141 -2.177 0.330

Transition state (Å), 132 kJ/mol above it:
C -2.022 0.278 -0.860
C -0.810 1.081 -1.306
C 0.497 0.286 -1.256
C 0.879 -0.113 0.137
C 1.546 0.640 1.121
N 1.528 0.052 2.330
C 0.846 -1.085 2.193
Cl 0.625 -2.166 3.506
C 0.399 -1.308 0.889
H -2.132 -0.625 -1.463
H -2.936 0.859 -0.965
H -1.937 -0.024 0.184
H -0.707 1.971 -0.682
H -0.957 1.430 -2.330
H 0.397 -0.606 -1.880
H 1.303 0.883 -1.684
H 2.063 1.573 0.966
H -0.226 -2.095 0.504
H 1.506 -1.235 0.177

Product (Å), at +22 kJ/mol:
C -1.993 0.233 -0.501
C -0.789 1.035 -0.980
C 0.444 0.201 -1.326
C 1.200 -0.413 -0.138
C 1.624 0.573 0.911
N 1.281 0.257 2.111
C 0.578 -0.968 1.979
Cl -0.058 -1.691 3.389
C 0.481 -1.410 0.717
H -2.249 -0.547 -1.219
H -2.862 0.880 -0.389
H -1.808 -0.242 0.460
H -0.524 1.784 -0.230
H -1.072 1.587 -1.878
H 0.162 -0.602 -2.011
H 1.154 0.832 -1.867
H 2.185 1.477 0.709
H -0.005 -2.309 0.379
H 2.112 -0.879 -0.536

Bond lengths, start to saddle to product (Å; atoms in order): C9–H19 1.09, 1.32, 2.12; C4–H19 2.17, 1.29, 1.10


CC[C@@H]1C[C@@H]2O[C@H]12 → CCC1[CH-][O+]=CC1 (ring opening)

Reactant (Å):
C -1.000 -1.112 -1.305
C -1.396 0.127 -0.512
C -0.320 0.705 0.391
C 1.089 1.100 -0.172
C 1.712 0.249 0.931
O 1.255 -1.088 0.710
C 0.392 -0.183 1.413
H -1.829 -1.437 -1.931
H -0.721 -1.933 -0.648
H -0.147 -0.915 -1.953
H -1.719 0.910 -1.202
H -2.267 -0.107 0.107
H -0.725 1.568 0.923
H 1.292 2.164 -0.088
H 1.329 0.753 -1.175
H 2.646 0.368 1.455
H 0.066 -0.492 2.395

Transition state (Å), 190 kJ/mol above it:
C -1.107 -0.980 -1.374
C -1.370 0.218 -0.471
C -0.214 0.558 0.476
C 1.126 0.957 -0.191
C 2.095 0.295 0.730
O 1.550 -0.949 1.104
C 0.230 -0.589 1.341
H -1.985 -1.207 -1.975
H -0.862 -1.861 -0.783
H -0.279 -0.799 -2.058
H -1.596 1.101 -1.073
H -2.259 0.023 0.134
H -0.532 1.393 1.106
H 1.267 2.034 -0.245
H 1.204 0.542 -1.197
H 2.584 0.836 1.535
H -0.200 -0.897 2.283

Product (Å), at +78 kJ/mol:
C -1.158 -0.823 -1.500
C -1.392 0.245 -0.441
C -0.227 0.461 0.515
C 1.116 0.890 -0.094
C 2.040 0.541 1.028
O 1.494 -0.495 1.680
C 0.224 -0.718 1.316
H -2.042 -0.940 -2.124
H -0.932 -1.784 -1.038
H -0.324 -0.569 -2.152
H -1.627 1.198 -0.922
H -2.271 -0.021 0.149
H -0.509 1.249 1.239
H 1.143 1.932 -0.400
H 1.353 0.256 -0.964
H 3.118 0.529 1.012
H -0.351 -1.276 2.037

Changing bonds at start, saddle and product (Å; atoms numbered as listed): C5–C7 1.47, 2.15, 2.23